Isomers, calculated energies in kcal/mol (gas phase, electronic energies; best shapes found; from a machine-learned potential, ±0.7 kcal/mol)

| isomer | energy |
|---|---|
| N[C@@H]1CC[C@@]12CCCSC2 | 0.0 |
| C[C@]12CC[C@H]1NCCSC2 | 10.5 |
| C=CSCC(C)(C=N)CC | 15.4 |
| C=CSC[C@@]1(C)CC[C@H]1N | 22.7 |